Loss of ammonia, calculated (gas phase, no zero-point energy; products apart; closed-shell steps only; machine-learned potential)

(reaction energy; kJ/mol)
C/C(Br)=C/C(C)(N)O | CC(=O)/C=C(/C)Br.N | 29 ± 2
C[C@@H]1CNC[C@@](N)(O)C1 | CC1CNCC(=O)C1.N | 56 ± 3
CC(N)CC#N | C/C=C/C#N.N | 63 ± 2
NC(O)C[SiH3] | N.O/C=C\[SiH3] | 66 ± 1
NCCC(N)=O | C=CC(N)=O.N | 71 ± 2
CCC(C)(CCN)NC | C=CC(C)(CC)NC.N | 57 ± 3
COCC(C)N | C=CCOC.N | 81 ± 2
C[C@@H]1[C@@H](F)C[C@@]1(C)N | CC1=C(C)C(F)C1.N | 73 ± 2
CCC(N)C(N)=O | CCC1NC1=O.N | 211 ± 2
COCCC(N)P(C)C | COC/C=C/P(C)C.N | 58 ± 3
NCCCN | C=CCN.N | 62 ± 1
C#CC(C)N | C#CC=C.N | 61 ± 1
COCCN | C=COC.N | 46 ± 1
COCC(N)CN | C=C(N)COC.N | 41 ± 2
CC(N)F | C=CF.N | 113 ± 1